Easiest reactions found, calculated (gas phase, electronic energies; relative to separate molecules; products apart, ions in contact; closed-shell steps only; machine-learned potential)

From C=N[C@@]12C(O)=CC=C1[C@H]2Cl

| product | reaction energy (kcal/mol) | barrier (kcal/mol) | kind |
|---|---|---|---|
| C=NC1=C(O)C=C/C1=C/Cl | -48.8 ± 0.7 | 2.9 ± 0.7 | ring opening |
| O[C@]12C=C[C@]34[C@@H](Cl)[C@]13N4C2 | +22.7 ± 0.8 | 54.5 ± 0.9 |  |
| C=N[C@@]1(O)C=CC2=C1[C@@H]2Cl | +18.1 ± 0.7 | 61.7 ± 0.7 | [1,5] shift of a group |

---

From O=C1[C@@H](Cl)N2C[C@@]12Cl

| product | reaction energy (kcal/mol) | barrier (kcal/mol) | kind |
|---|---|---|---|
| O=C=C(Cl)C/N=C\Cl | -11.1 ± 0.6 | 24.2 ± 0.6 |  |
| O=C1C=NCC1(Cl)Cl | -32.0 ± 0.6 | 39.0 ± 2.2 |  |
| O=C1CC(Cl)=NC1Cl | -39.6 ± 0.6 | 52.1 ± 2.1 |  |
| O=C1C=NC1(Cl)CCl | -14.8 ± 0.6 | 61.4 ± 2.1 |  |
| OC1=C(Cl)N2CC12Cl | +22.3 ± 0.6 | 85.4 ± 0.6 | [1,3] hydrogen shift |

---

From O=C1CC2=C1CSC=C2

| product | reaction energy (kcal/mol) | barrier (kcal/mol) | kind |
|---|---|---|---|
| C=C1C=CSCC1=C=O | +0.1 ± 0.6 | 25.8 ± 0.7 | ring opening |
| C=C1C(=O)C/C1=C/C=S | +18.6 ± 0.7 | 31.1 ± 0.7 | ring opening |
| O=C1CC2=CCSC=C12 | +3.8 ± 0.6 | 55.4 ± 0.7 | [1,5] hydrogen shift |
| O=C1CC2=C1[CH-][S+]=CC2 | +29.7 ± 0.6 | 63.8 ± 0.6 | hydrogen shift |
| O[C@@]12C[C@@]13C=CSC=C23 | +48.3 ± 0.6 | 69.6 ± 0.6 |  |
| OC1=CC2=C1CSC=C2 | +47.9 ± 0.6 | 91.7 ± 0.6 | [1,3] hydrogen shift |

---

From C=C(O)CC(=N)CCC

| product | reaction energy (kcal/mol) | barrier (kcal/mol) | kind |
|---|---|---|---|
| C=C(C)O.CCCC#N | +7.0 ± 0.6 | 44.0 ± 0.6 |  |
| C=C(N)CCC.C=C=O | +22.7 ± 0.6 | 45.6 ± 0.6 | loss of ketene |
| CCCC(=N)CC(C)=O | -7.7 ± 0.6 | 62.8 ± 0.7 | [1,3] hydrogen shift |
| C=C(O)C/C(N)=C\CC | +4.9 ± 0.6 | 71.9 ± 0.6 | [1,3] hydrogen shift |
| C=C=O.CCCC(C)=N | +18.9 ± 0.6 | 94.0 ± 0.7 | loss of ketene |

---

From CC1=C(N)C1(C)C(N)=O

| product | reaction energy (kcal/mol) | barrier (kcal/mol) | kind |
|---|---|---|---|
| CC(=C=[NH2+])/C(C)=C(/N)[O-] | +6.8 ± 0.6 | 23.9 ± 0.6 | ring opening |
| C[C@@H]1C(=[NH2+])[C@@]1(C)C(=N)[O-] | +32.0 ± 0.6 | 38.9 ± 0.6 | [1,4] hydrogen shift |
| CC1=C(N)C1(C)C(=N)O | +12.2 ± 0.6 | 45.8 ± 0.6 | [1,3] hydrogen shift |
| C=C=C(N)/C(C)=C(\N)O | +10.7 ± 0.7 | 57.3 ± 0.7 |  |
| C=C1C(C)=C1N.NC=O | +32.0 ± 0.6 | 75.2 ± 0.6 |  |

---

From CC1SC=C1Cl.O[C@@]12C[C@@H]1NN2

| product | reaction energy (kcal/mol) | barrier (kcal/mol) | kind |
|---|---|---|---|
| C[C@H]1[S+]=C[C@H]1Cl.O[C@@]12C[C@@H]1[N-]N2 | +36.1 ± 2.2 | 42.2 ± 2.2 | hydrogen transfer between molecules |

---

From COC(C)B(N)C(C)(C)CBr

| product | reaction energy (kcal/mol) | barrier (kcal/mol) | kind |
|---|---|---|---|
| COB(N)C(C)C(C)(C)CBr | -35.2 ± 0.8 | 59.4 ± 0.8 |  |
| C=COC.CC(C)(BN)CBr | +25.8 ± 0.8 | 62.5 ± 0.8 |  |
| CC(C)(B=N)CBr.CCOC | +31.2 ± 0.8 | 87.0 ± 0.8 |  |

---

From CC1(N)CNCOC1=O

| product | reaction energy (kcal/mol) | barrier (kcal/mol) | kind |
|---|---|---|---|
| C=NCO/C([O-])=C(/C)[NH3+] | +56.0 ± 0.6 | 62.6 ± 0.6 |  |
| CC(N)(C=O)CNC=O | +1.3 ± 0.6 | 64.3 ± 0.6 |  |
| C[C@@]1(N)CN2CO[C@]21O | +42.4 ± 0.6 | 86.9 ± 0.6 |  |

---

From CB1SCC1F.N=C=CC1C=C1

| product | reaction energy (kcal/mol) | barrier (kcal/mol) | kind |
|---|---|---|---|
| CB1SC[C@@H](F)[C@@H]1/C=C/C=C=N | -81.9 ± 0.8 | 11.8 ± 0.8 |  |
| C[B-]1(/C=C\C=C\C#[NH+])SCC1F | -23.3 ± 0.8 | 11.8 ± 0.8 |  |

---

From CN/C=C(/N)S.OCC(=S)C=S

| product | reaction energy (kcal/mol) | barrier (kcal/mol) | kind |
|---|---|---|---|
| CN/C=C(/N)[S-].OCC(=[SH+])C=S | -17.6 ± 0.8 | -7.6 ± 0.9 | hydrogen transfer between molecules |
| CN[C@@H](C(N)=S)[C@H](S)C(=S)CO | -39.5 ± 0.9 | -6.1 ± 2.2 | addition |
| CN[C@@H](C(N)=S)[C@](S)(C=S)CO | -38.6 ± 0.9 | -3.5 ± 2.2 | addition |
| CN[C@@H](C(=N)S)[C@](S)(C=S)CO | -21.3 ± 0.8 | 9.8 ± 0.8 | addition |
| CN/C=C(\S)NSC(C=S)CO | -9.8 ± 0.8 | 28.8 ± 0.8 | addition |
| CN/C=C(\S)NSCC(=S)CO | -13.2 ± 0.8 | 31.2 ± 0.8 | addition |

---

From BC#C/C(=C/C)NN

| product | reaction energy (kcal/mol) | barrier (kcal/mol) | kind |
|---|---|---|---|
| BC#CC(=N)C=C.N | -6.7 ± 0.6 | 47.6 ± 0.6 | loss of ammonia |
| [BH3-]C#C/C(C=C)=[NH+]\N | +26.0 ± 0.6 | 60.8 ± 0.6 | [1,6] hydrogen shift |
| B=C=C=C(CC)NN | +24.8 ± 0.6 | 66.0 ± 0.6 | [1,5] hydrogen shift |
| BC1=CNN/C1=C\C | -30.0 ± 0.6 | 68.1 ± 2.1 |  |
| [BH2-]=C=C=C(CC)[NH+]=N | +3.1 ± 0.6 | 72.1 ± 0.6 | [1,4] hydrogen shift |

---

From CC(O)NNP

| product | reaction energy (kcal/mol) | barrier (kcal/mol) | kind |
|---|---|---|---|
| CC=O.NNP | +15.6 ± 0.4 | 45.8 ± 0.4 | loss of acetaldehyde |
| CC(O)[NH2+]N[PH-] | +40.4 ± 0.4 | 48.7 ± 0.4 | [1,3] hydrogen shift |
| C/C=N\NP.O | +7.7 ± 0.4 | 54.8 ± 0.4 | loss of water |
| C=CNNP.O | +17.1 ± 0.4 | 65.6 ± 0.4 | loss of water |
| CC1NNPO1.[H][H] | +3.1 ± 0.4 | 67.0 ± 0.4 | loss of hydrogen |